Substituent effects on [R]C=CC=O with formic acid (addition), computed (gas phase, no zero-point energy; relative to separate molecules; lowest routes found; from a machine-learned potential)

R = propargyl: C#CC/C=C\C=O.O=CO → C#CCCC(C=O)OC=O

barrier, kcal/mol
C=CC=O.O=CO → CC(C=O)OC=O: 39.7 ± 0.3
CC(C)/C=C\C=O.O=CO → CC(C)CC(C=O)OC=O: 45.1 ± 0.4
O=C/C=C\Br.O=CO → O=COC(C=O)CBr: 41.8 ± 0.6
O=C/C=C\OC(F)(F)F.O=CO → O=COC(C=O)COC(F)(F)F: 45.8 ± 0.8
C#CC/C=C\C=O.O=CO → C#CCCC(C=O)OC=O: 41.9 ± 0.4